Calculated reaction energies (gas phase, no zero-point energy; relative to separate molecules; products apart, ions in contact; closed-shell steps only)

# C=C1C=CO[C@H]2S[C@@]12C

| product | reaction energy (eV) |
|---|---|
| C=C1C=COC(S)=C1C | -0.19 ± 0.03 |
| C=C1[C@@H]2C=[O+][CH-][C@@]1(C)S2 | +2.25 ± 0.03 |
| C=C1C=COC(S)C1=C | +0.24 ± 0.03 |
| C=C1C=CSC1(C)C=O | -0.44 ± 0.03 |
| C=C=CC=O.CC1=CS1 | +3.23 ± 0.03 |
| C[C@@]12S[C@@H]1O[C@@H]1C=C2C1 | +2.71 ± 0.03 |

# NCCOC(S)Cl

| product | reaction energy (eV) |
|---|---|
| Cl.NCCOC=S | +0.09 ± 0.02 |
| NCCO.S=CCl | +0.58 ± 0.02 |
| [NH3+]C[CH-]OC(S)Cl | +2.60 ± 0.02 |
| C=COC(S)Cl.N | +0.68 ± 0.02 |

# O=C=C(CO)C1=NN=CNC1

| product | reaction energy (eV) |
|---|---|
| O=C=C(CO)C1CN=CN=N1 | +0.85 ± 0.03 |
| C=O.O=C=CC1=NN=CNC1 | +1.01 ± 0.03 |
| O=C=C(CO)C1=CNCN=N1 | +0.55 ± 0.03 |
| C=C(/N=N/C=N)C(=C=O)CO | +1.04 ± 0.03 |

# C=CP(C)N(/C=C\N)OC

| product | reaction energy (eV) |
|---|---|
| C=CP(C)/N=C/CN.C=O | -0.83 ± 0.03 |
| C=CP(C)/N=C\C=N.CO | -0.75 ± 0.03 |

# CO[C@H](S)S[C@]1(OC)C[C@@H]1C

| product | reaction energy (eV) |
|---|---|
| CO.CO[C@@]1(SC=S)C[C@@H]1C | +0.45 ± 0.03 |
| COC(=S)S.CO[C@H]1C[C@@H]1C | +0.28 ± 0.03 |
| CO.CO[C@H](S)SC1=C[C@@H]1C | +1.86 ± 0.03 |

# C1=NC2=C(CS2)O1.O=NCCOP

| product | reaction energy (eV) |
|---|---|
| POC/C=N/O[C@]12N=CO[C@H]1CS2 | -2.17 ± 0.04 |
| C1=NC2=[S+]CC2O1.O=NCCO[PH-] | +1.04 ± 0.10 |

# CSCC(=O)S.OC1OCS1

| product | reaction energy (eV) |
|---|---|
| CSC[C@](O)(S)O[C@H]1OCS1 | +0.09 ± 0.03 |

# C=NOC(=O)F.CC1NSC1=O

| product | reaction energy (eV) |
|---|---|
| C=NO[C@](O)(F)N1SC(=O)[C@@H]1C | -0.42 ± 0.04 |
| C=[N+](OC(=O)F)C(=O)C(C)N[S-] | +0.96 ± 0.09 |